Loss of ethanol, calculated (gas phase, no zero-point energy; products apart; closed-shell steps only)

barrier, reaction energy in kcal/mol
C/C=C(/O)OCC>>CC=C=O.CCO  43.0 ± 0.3  13.4 ± 0.3
C=C[C@H](N)[C@H](O)OCC>>C=CC(N)C=O.CCO  49.5 ± 0.6  17.9 ± 0.6
CCOC(N)(CF)CCl>>CCO.N=C(CF)CCl  56.0 ± 0.6  16.1 ± 0.6
CCOC(N)(CF)CCl>>CCO.N/C(=C/Cl)CF  61.0 ± 0.6  18.9 ± 0.6
CCOC(N)(CF)CCl>>CCO.N/C(=C/F)CCl  63.3 ± 0.6  19.8 ± 0.6
CCNC(=S)CCO>>CCN=C=S.CCO  92.7 ± 0.6  18.0 ± 0.6